Lowest calculated barriers found (gas phase, no zero-point energy; products apart; ±0.7 kcal/mol)

reaction, barrier, reaction energy (kcal/mol)
CC#CC1=C[C@H](C)[C@](O)(F)N1>>CC#C/C(N)=C/C(C)C(=O)F  38  -3
CC#CC1=C[C@H](C)[C@](O)(F)N1>>C=C=[C-]C1=C[C@H](C)[C@](O)(F)[NH2+]1  70  +63
CC#CC1=C[C@H](C)[C@](O)(F)N1>>CC#CC1=N[C@@](O)(F)[C@@H](C)C1  80  -6
CSC(C)(O)C(=C=S)C=N>>C/C(O)=C(\C=N)C=S.C=S  40  +9
CSC(C)(O)C(=C=S)C=N>>CC(=O)C(=C=S)C=N.CS  44  +6
CSC(C)(O)C(=C=S)C=N>>CS[C@]1(C)OC(=S)[C@@H]1C=N  74  -6
CSC(C)(O)C(=C=S)C=N>>C.CSC(=O)C(=C=S)C=N  85  -2